Calculated reactions, lowest barriers found (gas phase, electronic energies; products apart)

{
 "reactant": "OC1(SP)CONCN1",
 "reactions_kcal_mol": [
  {
   "product": "O=C1CONCN1.[PH3]=S",
   "reaction_energy": 2,
   "barrier": 18,
   "error": 1
  },
  {
   "product": "O=C1CONCN1.PS",
   "reaction_energy": -1,
   "barrier": 25,
   "error": 1
  },
  {
   "product": "NCNOCC(=O)SP",
   "reaction_energy": 0,
   "barrier": 42,
   "error": 1
  },
  {
   "product": "OP.S=C1CONCN1",
   "reaction_energy": 7,
   "barrier": 45,
   "error": 1
  },
  {
   "product": "N=CNC(O)(CO)SP",
   "reaction_energy": -42,
   "barrier": 57,
   "error": 2
  },
  {
   "product": "O.PSC1=NCNOC1",
   "reaction_energy": 8,
   "barrier": 63,
   "error": 1,
   "type": "loss of water"
  },
  {
   "product": "C=NC(O)(CON)SP",
   "reaction_energy": 15,
   "barrier": 65,
   "error": 2
  },
  {
   "product": "N[C@@H]1N[C@](O)(SP)CO1",
   "reaction_energy": -40,
   "barrier": 82,
   "error": 1
  }
 ]
}


{
 "reactant": "C=CO/C=C(/C)C(=O)F",
 "reactions_kcal_mol": [
  {
   "product": "C=CO/C(F)=C(/C)C=O",
   "reaction_energy": 13,
   "barrier": 52,
   "error": 1,
   "type": "[1,5] shift of a group"
  },
  {
   "product": "CC1=C(F)OC[C@@H]2O[C@H]12",
   "reaction_energy": 17,
   "barrier": 53,
   "error": 1
  },
  {
   "product": "CC1=C(F)O[C@@H]2C[C@H]1O2",
   "reaction_energy": 16,
   "barrier": 61,
   "error": 1
  },
  {
   "product": "C#C.CC(C=O)C(=O)F",
   "reaction_energy": 26,
   "barrier": 64,
   "error": 1,
   "type": "loss of acetylene"
  },
  {
   "product": "C=C(C(=O)F)[C@@H]1O[C@@H]1C",
   "reaction_energy": 2,
   "barrier": 64,
   "error": 1
  }
 ]
}


{
 "reactant": "C=C=CC1C/C1=C(\\C)CO",
 "reactions_kcal_mol": [
  {
   "product": "C=C1C=CC(=C)C1(C)CO",
   "reaction_energy": -54,
   "barrier": 36,
   "error": 1,
   "type": "[3,3] sigmatropic shift"
  },
  {
   "product": "C=C[C@@H]1[C@H]2C[C@@]12C(=C)CO",
   "reaction_energy": -4,
   "barrier": 73,
   "error": 1
  }
 ]
}


{
 "reactant": "O=C=C=C1CCC1C=S",
 "reactions_kcal_mol": [
  {
   "product": "O=C=C1SCC2=C1CC2",
   "reaction_energy": -16,
   "barrier": 47,
   "error": 1
  },
  {
   "product": "O=CC#CCCC=C=S",
   "reaction_energy": 0,
   "barrier": 52,
   "error": 1
  },
  {
   "product": "C=C/C(C=C=O)=C/C=S",
   "reaction_energy": -25,
   "barrier": 57,
   "error": 2
  },
  {
   "product": "O=C=C1SCC2CC=C12",
   "reaction_energy": -15,
   "barrier": 60,
   "error": 1
  }
 ]
}


{
 "reactant": "O[C@@H]1CO[C@H](F)SN1",
 "reactions_kcal_mol": [
  {
   "product": "NSC(F)OCC=O",
   "reaction_energy": 11,
   "barrier": 47,
   "error": 1
  },
  {
   "product": "FC1OCC=NS1.O",
   "reaction_energy": 16,
   "barrier": 62,
   "error": 1,
   "type": "loss of water"
  },
  {
   "product": "O=CSNC(O)CF",
   "reaction_energy": 0,
   "barrier": 73,
   "error": 1
  },
  {
   "product": "FC1OC=CNS1.O",
   "reaction_energy": 20,
   "barrier": 74,
   "error": 1,
   "type": "loss of water"
  },
  {
   "product": "C=C(O)NSC(O)F",
   "reaction_energy": 4,
   "barrier": 86,
   "error": 1
  },
  {
   "product": "O=C1COC(F)SN1.[H][H]",
   "reaction_energy": 20,
   "barrier": 88,
   "error": 1,
   "type": "loss of hydrogen"
  },
  {
   "product": "COC(F)S/N=C\\O",
   "reaction_energy": 9,
   "barrier": 94,
   "error": 1
  }
 ]
}


{
 "reactant": "CC(=O)SC#C[C@@]1(C)C[C@@H]1C",
 "reactions_kcal_mol": [
  {
   "product": "C=C=O.C[C@H]1C[C@]1(C)C=C=S",
   "reaction_energy": 21,
   "barrier": 54,
   "error": 1,
   "type": "loss of ketene"
  },
  {
   "product": "CC(=O)S/C=C1\\[C@]2(C)C[C@]12C",
   "reaction_energy": 5,
   "barrier": 83,
   "error": 2
  }
 ]
}